Calculated reactions, lowest barriers found (gas phase, no zero-point energy; reactants and products apart; closed-shell steps only; from a machine-learned potential)

Cc1nc(O)ns1
→ Cc1[nH+]c([O-])ns1: energy change 11.7 ± 0.5 kcal/mol, barrier 48.6 ± 0.5 kcal/mol  ([1,3] hydrogen shift)
→ Cc1nc(=O)[nH]s1: energy change 4.8 ± 0.5 kcal/mol, barrier 48.6 ± 0.5 kcal/mol  ([1,3] hydrogen shift)
→ CC#N.OC#[N+][S-]: energy change 70.7 ± 0.5 kcal/mol, barrier 68.5 ± 0.5 kcal/mol  (retro-[3+2] cycloaddition)
→ C=C1NC(O)=NS1: energy change 20.5 ± 0.5 kcal/mol, barrier 78.7 ± 0.5 kcal/mol  ([1,3] hydrogen shift)
→ [C-]#[N+]/C(O)=N\SC: energy change 50.4 ± 0.5 kcal/mol, barrier 100.1 ± 0.5 kcal/mol
→ C=C1N=C(O)NS1: energy change 25.4 ± 0.5 kcal/mol, barrier 105.6 ± 0.5 kcal/mol  ([1,5] hydrogen shift)
SC[SiH2]Cl
→ S[SiH2]CCl: energy change 14.2 ± 0.3 kcal/mol, barrier 54.9 ± 0.4 kcal/mol
→ C1[SiH2]S1.Cl: energy change 37.0 ± 0.3 kcal/mol, barrier 56.0 ± 0.3 kcal/mol  (loss of hydrogen chloride)
→ Cl[SiH]1CS1.[H][H]: energy change 18.1 ± 0.3 kcal/mol, barrier 56.3 ± 0.3 kcal/mol  (loss of hydrogen)
→ C=S.[SiH3]Cl: energy change 36.4 ± 0.3 kcal/mol, barrier 70.2 ± 0.3 kcal/mol
→ C[SiH](S)Cl: energy change -29.7 ± 0.3 kcal/mol, barrier 71.0 ± 0.3 kcal/mol
→ C=[SiH]Cl.S: energy change 42.1 ± 0.3 kcal/mol, barrier 80.6 ± 0.3 kcal/mol  (loss of hydrogen sulfide)
→ Cl.[SiH2]=CS: energy change 74.6 ± 0.3 kcal/mol, barrier 81.2 ± 0.3 kcal/mol  (loss of hydrogen chloride)
S=C1C=C2CC=CC2(Cl)C1
→ Cl.S=C1C=C2C=CC=C2C1: energy change 11.2 ± 0.7 kcal/mol, barrier 36.0 ± 0.7 kcal/mol  (loss of hydrogen chloride)
→ S=C1C[C@@]2(Cl)C=C[C@H]3[C@@H]1[C@H]32: energy change 11.7 ± 0.7 kcal/mol, barrier 58.1 ± 2.1 kcal/mol
→ S=C1C[C@@]23CC=C[C@]2(Cl)[C@@H]13: energy change 30.0 ± 0.7 kcal/mol, barrier 83.9 ± 0.7 kcal/mol
→ S=C1CC2=CC=CC2(Cl)C1: energy change 6.0 ± 0.7 kcal/mol, barrier 103.5 ± 2.2 kcal/mol  ([1,3] hydrogen shift)
CCC(C)/C(=C\N)SC
→ CC[C@@H](C)[C@H](C=N)SC: energy change -0.3 ± 0.6 kcal/mol, barrier 68.6 ± 0.6 kcal/mol  ([1,3] hydrogen shift)
→ C.CC/C=C(\C=N)SC: energy change 17.6 ± 0.6 kcal/mol, barrier 72.0 ± 0.6 kcal/mol  (loss of methane)
→ C=S.CCC(C)/C=C/N: energy change 29.3 ± 0.6 kcal/mol, barrier 75.2 ± 0.6 kcal/mol
→ C/C=C(\C=N)SC.CC: energy change 19.6 ± 0.6 kcal/mol, barrier 76.2 ± 0.7 kcal/mol  (loss of ethane)
→ CCC(C)=C=CN.CS: energy change 36.2 ± 0.6 kcal/mol, barrier 90.5 ± 0.6 kcal/mol  (loss of methanethiol)
→ CCCC.CS[C]C=N: energy change 64.0 ± 0.6 kcal/mol, barrier 91.8 ± 0.6 kcal/mol
C=C(O)CCC.CSOC=C=O
→ CCCC(=O)CC(=O)COSC: energy change -47.8 ± 0.8 kcal/mol, barrier 11.5 ± 0.8 kcal/mol  (addition)
→ C=C(CCC)OC(=O)COSC: energy change -40.2 ± 0.8 kcal/mol, barrier 34.0 ± 0.8 kcal/mol  (addition)
→ CC/C=C(\O)CO/C=C\OSC: energy change -14.7 ± 0.8 kcal/mol, barrier 39.6 ± 0.8 kcal/mol  (addition)
CN(O)C(=O)/C(Br)=N\N
→ C[NH+](O)/C([O-])=C(/Br)N=N: energy change 22.7 ± 0.6 kcal/mol, barrier 29.6 ± 0.6 kcal/mol  ([1,5] hydrogen shift)
→ CN([O-])C(=O)/C(Br)=[NH+]\N: energy change 59.2 ± 2.1 kcal/mol, barrier 62.1 ± 2.1 kcal/mol  ([1,5] hydrogen shift)
→ C=NC(=O)/C(Br)=N\N.O: energy change -14.8 ± 0.6 kcal/mol, barrier 68.8 ± 0.7 kcal/mol  (loss of water)